Calculated reaction energies (electronic energies, gas phase; products apart; closed-shell steps only)

reactant: C#CC1=C(N=O)C(CP)NO1
product: C#CC1=CC(CPN=O)NO1
reaction energy: +1.8 ± 2.1 kcal/mol

* * *

reactant: C/N=N/C(C)=C(/C)C=N
product: CC1=NN(C)C(=N)C1C
reaction energy: -27.4 ± 0.6 kcal/mol

* * *

reactant: CCC1=N[C@@H]2C[C@H]1CO2
product: C=O.CCC1=CCC=N1
reaction energy: +20.4 ± 0.6 kcal/mol

reactant: CCC1=N[C@@H]2C[C@H]1CO2
product: CC=C=NC1CCCO1
reaction energy: +18.3 ± 0.6 kcal/mol

* * *

reactant: C=CC1(OCCC)CCNC1
product: C/C=C1/CCNC1.CCC=O
reaction energy: +3.4 ± 0.8 kcal/mol

reactant: C=CC1(OCCC)CCNC1
product: C=CC1(OCCC)[CH-]C[NH2+]C1
reaction energy: +66.1 ± 0.8 kcal/mol

reactant: C=CC1(OCCC)CCNC1
product: C=CC.C=CC1(O)CCNC1
reaction energy: +14.1 ± 0.8 kcal/mol

reactant: C=CC1(OCCC)CCNC1
product: C1CC2(CC2)CN1.CCC=O
reaction energy: +12.5 ± 0.8 kcal/mol

reactant: C=CC1(OCCC)CCNC1
product: C[C@@H]1CC[C@]2(CCNC2)OC1
reaction energy: -23.0 ± 0.8 kcal/mol

reactant: C=CC1(OCCC)CCNC1
product: C=CC(C)(CN=C)OCCC
reaction energy: +11.8 ± 0.8 kcal/mol

reactant: C=CC1(OCCC)CCNC1
product: C=C=C(CNCC)OCCC
reaction energy: +25.5 ± 0.8 kcal/mol

* * *

reactant: NC=C=C(O)B1CC1O
product: C=[B-](C=[OH+])C(O)=C=CN
reaction energy: -10.2 ± 0.6 kcal/mol

reactant: NC=C=C(O)B1CC1O
product: C=C(O)BC(O)=C=CN
reaction energy: -26.4 ± 0.6 kcal/mol

reactant: NC=C=C(O)B1CC1O
product: N/C=C/C1=[O+][B-]12CC2O
reaction energy: -26.6 ± 0.7 kcal/mol

* * *

reactant: CC(=O)Nc1cccc2ccccc12
product: C.O=C=Nc1cccc2ccccc12
reaction energy: +13.0 ± 1.0 kcal/mol

* * *

reactant: C=C(C)S/C(Cl)=N\C(=S)CC
product: C=C(C)SC1(Cl)N=C(CC)S1
reaction energy: +4.4 ± 0.8 kcal/mol

reactant: C=C(C)S/C(Cl)=N\C(=S)CC
product: C=C1CSC(CC)N=C(Cl)S1
reaction energy: -7.3 ± 0.8 kcal/mol

reactant: C=C(C)S/C(Cl)=N\C(=S)CC
product: C=C.C=C(C)SC(Cl)N=C=S
reaction energy: +21.7 ± 0.8 kcal/mol

reactant: C=C(C)S/C(Cl)=N\C(=S)CC
product: C=C(C)S[C@@H](Cl)/N=C1/S[C@@H]1C
reaction energy: +13.5 ± 0.8 kcal/mol

* * *

reactant: C=C1BN(C)CCC1
product: CC1=[BH-][N+](C)=CCC1
reaction energy: +31.5 ± 0.6 kcal/mol

reactant: C=C1BN(C)CCC1
product: C=C(B=NC)CCC
reaction energy: +17.6 ± 0.6 kcal/mol

reactant: C=C1BN(C)CCC1
product: CN1CCCC2CB21
reaction energy: +31.0 ± 0.6 kcal/mol

reactant: C=C1BN(C)CCC1
product: C=C1BN(C)C(C)C1
reaction energy: +2.3 ± 0.6 kcal/mol

reactant: C=C1BN(C)CCC1
product: C=NBC(=C)CCC
reaction energy: +23.9 ± 0.6 kcal/mol